Calculated reactions, lowest barriers found (electronic energies, gas phase; reactants and products apart; machine-learned potential)

From C/C(O)=C(/CS)C(C)C
- C=C(C(C)=O)C(C)C.S: barrier 32.1 ± 0.7 kcal/mol   ΔE 8.4 ± 0.6 kcal/mol  (loss of hydrogen sulfide)
- CC(=O)C(CS)C(C)C: barrier 40.1 ± 0.6 kcal/mol   ΔE -9.6 ± 0.6 kcal/mol
- C.C=C(O)/C(=C/C)CS: barrier 80.1 ± 0.6 kcal/mol   ΔE 19.7 ± 0.6 kcal/mol  (loss of methane)
- C=C=C(CS)C(C)C.O: barrier 81.5 ± 0.7 kcal/mol   ΔE 29.2 ± 0.6 kcal/mol  (loss of water)
- C[C@@H](O)[C@]1(CS)C[C@@H]1C: barrier 89.8 ± 2.1 kcal/mol   ΔE 10.6 ± 0.6 kcal/mol

* * *

From CC(C=O)CBr.CC1C=C(Cl)C1
- C[C@@H]1C=C(Cl)[C@@H]1[C@H](O)[C@H](C)CBr: barrier 38.1 ± 0.8 kcal/mol   ΔE -15.4 ± 0.8 kcal/mol  (addition)
- CC1=C[C@@](Cl)([C@@H](O)[C@@H](C)CBr)C1: barrier 45.2 ± 0.9 kcal/mol   ΔE -19.3 ± 0.8 kcal/mol  (addition)
- C[C@@H](CBr)CO[C@H]1C(Cl)=C[C@@H]1C: barrier 47.5 ± 0.8 kcal/mol   ΔE -7.2 ± 0.8 kcal/mol  (addition)